Easiest reactions found, calculated (gas phase, no zero-point energy; products apart; closed-shell steps only; machine-learned potential)

NC#CB1OC1Br
- NC#CB(Br)C=O: Ea = 106 ± 2 kJ/mol   reaction energy -52 ± 2 kJ/mol
- NC#CC(Br)B=O: Ea = 184 ± 9 kJ/mol   reaction energy -97 ± 2 kJ/mol
- N=C=C=BOCBr: Ea = 247 ± 2 kJ/mol   reaction energy 1 ± 2 kJ/mol
- NC#C[BH-](Br)C#[O+]: Ea = 286 ± 2 kJ/mol   reaction energy -61 ± 2 kJ/mol
- N=C=CB1OC1Br: Ea = 317 ± 2 kJ/mol   reaction energy -44 ± 2 kJ/mol

---

C=C[Si](C)(SC)C(=C)F
- C=C[Si](C)(F)C(=C)SC: Ea = 180 ± 3 kJ/mol   reaction energy -131 ± 3 kJ/mol
- C#C[Si](C)(C=C)SC.F: Ea = 285 ± 3 kJ/mol   reaction energy 70 ± 3 kJ/mol  (loss of hydrogen fluoride)
- CS[Si@@]1(C)[C@H]2C[C@]1(F)C2: Ea = 289 ± 9 kJ/mol   reaction energy 76 ± 3 kJ/mol
- C=C(F)[Si]1(C)CCCS1: Ea = 376 ± 3 kJ/mol   reaction energy -85 ± 3 kJ/mol

---

CC#CN(O)COCCC
- CCCOCN=C=C(C)O: Ea = 203 ± 9 kJ/mol   reaction energy -170 ± 3 kJ/mol  ([1,3] shift of a group)
- CC=C=[N+]([O-])COCCC: Ea = 242 ± 3 kJ/mol   reaction energy 18 ± 3 kJ/mol  ([1,4] hydrogen shift)
- C=C=C=NCOCCC.O: Ea = 274 ± 3 kJ/mol   reaction energy -76 ± 3 kJ/mol  (loss of water)
- C=O.CCCC(C)=C=NO: Ea = 350 ± 3 kJ/mol   reaction energy -26 ± 3 kJ/mol  (loss of formaldehyde)

---

C/C=C(F)/C(=N\OC)SC
- C=S.CCC(F)=C=NOC: Ea = 265 ± 3 kJ/mol   reaction energy 207 ± 3 kJ/mol